Computed reactant, transition state and product (gas phase, electronic energies; ±3 kJ/mol)

FSC#CC#CCBr → C=C=C(Br)C#CSF ([1,3] shift of a group)

Start (Å)
F -3.1 1.8 3.4
S -3.5 1.7 1.8
C -2.2 1.0 1.1
C -1.2 0.5 0.6
C -0.1 -0.0 -0.1
C 0.8 -0.5 -0.6
C 1.9 -1.1 -1.3
Br 3.1 0.2 -2.0
H 2.5 -1.8 -0.6
H 1.6 -1.7 -2.2

Saddle point (Å), 208 kJ/mol above the start
F -2.7 2.3 3.1
S -3.1 2.1 1.6
C -1.9 1.2 1.0
C -1.0 0.5 0.5
C -0.1 -0.2 -0.1
C 0.7 -1.1 -0.6
C 1.7 -1.8 -1.2
Br 2.2 1.2 -1.4
H 2.5 -2.1 -0.6
H 1.6 -2.0 -2.2

Product (Å), 20 kJ/mol from the start
F -2.5 1.9 3.0
S -2.9 1.8 1.4
C -1.5 1.3 0.7
C -0.5 0.9 0.2
C 0.6 0.4 -0.5
C 0.9 -0.8 -0.7
C 1.3 -2.1 -0.9
Br 1.8 1.8 -1.2
H 1.9 -2.6 -0.2
H 0.9 -2.6 -1.8

Changing bonds at start, saddle and product (Å; atoms numbered as listed): C7–Br8 1.95, 3.07, 3.91; C5–Br8 3.83, 3.01, 1.91


C[C@]12NCN[C@H]1N2 → C=C1NCNC1N

Start (Å)
C -1.9 -0.1 -0.8
C -0.6 -0.3 -0.1
N -0.3 0.7 1.0
C 1.1 1.0 0.8
N 1.7 -0.2 0.2
C 0.7 -0.8 -0.5
N -0.2 -1.7 0.2
H -1.9 -0.8 -1.6
H -2.7 -0.2 -0.2
H -1.9 0.9 -1.3
H -0.5 0.3 1.9
H 1.5 1.3 1.8
H 1.2 1.9 0.2
H 2.5 0.1 -0.4
H 0.9 -1.1 -1.6
H 0.2 -1.8 1.1

Saddle point (Å), 208 kJ/mol above the start
C -1.9 -0.4 -0.3
C -0.7 0.2 -0.1
N -0.3 1.1 0.8
C 1.2 1.1 0.9
N 1.5 -0.2 0.4
C 0.5 -0.6 -0.6
N 0.2 -1.9 -0.9
H -1.4 -1.5 -0.4
H -2.8 -0.2 0.3
H -2.2 -0.4 -1.4
H -0.9 1.8 1.2
H 1.4 1.2 2.0
H 1.6 1.9 0.3
H 2.4 -0.3 0.1
H 0.8 -0.1 -1.6
H 0.4 -2.4 -0.0

Product (Å), -58 kJ/mol from the start
C -2.1 0.0 -0.3
C -0.8 0.2 0.1
N -0.3 1.0 1.1
C 1.1 1.1 1.0
N 1.4 -0.3 0.5
C 0.4 -0.5 -0.5
N 0.3 -2.0 -0.8
H -0.3 -2.2 -1.5
H -2.9 0.6 0.1
H -2.3 -0.7 -1.1
H -0.8 1.9 1.2
H 1.6 1.2 2.0
H 1.5 1.9 0.3
H 2.4 -0.3 0.1
H 0.6 -0.1 -1.5
H 0.0 -2.4 0.1

Changing bonds at start, saddle and product (Å; atoms numbered as listed): C1–H8 1.09, 1.25, 3.01; C2–N7 1.48, 2.43, 2.55; N7–H8 2.66, 1.67, 1.01


C/N=C1/CC=NNC1O → C/N=C(\C=O)C/C=N\N

Start (Å)
C 0.7 1.7 1.9
N -0.3 0.7 1.6
C -0.4 0.2 0.4
C -1.5 -0.8 0.1
C -0.8 -2.0 -0.5
N 0.3 -2.1 -1.1
N 1.0 -0.9 -1.3
C 0.5 0.4 -0.8
O -0.3 1.0 -1.8
H 1.4 1.2 2.5
H 0.2 2.5 2.5
H 1.2 2.1 1.0
H -2.2 -0.4 -0.6
H -2.0 -1.1 1.0
H -1.3 -3.0 -0.5
H 2.0 -1.0 -1.2
H 1.4 1.0 -0.5
H 0.1 0.8 -2.6

Saddle point (Å), 169 kJ/mol above the start
C 0.5 1.8 1.9
N -0.4 0.7 1.6
C -0.4 0.2 0.4
C -1.4 -0.8 0.1
C -0.8 -2.1 -0.5
N 0.3 -2.1 -1.2
N 0.8 -0.8 -1.5
C 0.6 0.5 -0.7
O 0.1 1.2 -1.7
H 1.3 1.4 2.5
H -0.0 2.5 2.5
H 0.9 2.3 1.1
H -2.1 -0.4 -0.7
H -2.0 -1.1 0.9
H -1.2 -3.0 -0.3
H 1.8 -0.9 -1.8
H 1.6 0.8 -0.3
H 0.3 -0.0 -2.3

Product (Å), 44 kJ/mol from the start
C 0.8 1.2 2.3
N -0.1 0.4 1.5
C -0.4 0.5 0.3
C -1.4 -0.5 -0.3
C -0.8 -1.9 -0.4
N 0.2 -2.2 -1.0
N 0.9 -1.3 -1.8
C 0.2 1.5 -0.6
O -0.2 1.7 -1.7
H 1.6 0.6 2.6
H 0.2 1.6 3.1
H 1.2 2.1 1.7
H -1.6 -0.1 -1.3
H -2.3 -0.5 0.3
H -1.2 -2.7 0.2
H 1.5 -1.7 -2.5
H 1.1 2.0 -0.3
H 0.2 -0.6 -2.2

Bond lengths, start to saddle to product (Å; atoms in order): N7–C8 1.45, 1.57, 3.04; O9–H18 0.96, 1.41, 2.44; N7–H18 2.32, 1.19, 1.02